Isomers by computed energy, kJ/mol (gas phase, electronic energies; best shapes found; machine-learned potential)

| isomer | energy |
|---|---|
| SCN1CCCC=C1Cl | 0 |
| C=CCC/C(Cl)=N/CS | 42 ± 3 |
| [S-]C[N+]1=C(Cl)CCCC1 | 83 ± 3 |
| [S-]C[NH+]1CCCC=C1Cl | 117 ± 3 |

---

| isomer | energy |
|---|---|
| C/C(C#N)=[NH+]/P(C)[O-] | 0 |
| CP1ONC1(C)C#N | 141 ± 2 |
| CP1[NH+]([O-])C1(C)C#N | 250 ± 2 |
| C=PONC(C)=C=N | 270 ± 2 |
| C/C(C#N)=[P+](/C)O[NH-] | 307 ± 9 |